Isomers by computed energy, kcal/mol (gas phase, no zero-point energy; best shapes found; ±0.6 kcal/mol)

C#CCCC(=O)OC(C)CN < C=C=COC(=C)OC(C)CN < C[C@@H](CN)O[C@]12CCC1=CO2 < C[C@@H](CN)O[C@@]1(O)C=C=CC1
0.0, 40.9, 56.0, 61.0

CC(CCCl)OC(=O)CC#N < CC(CCCl)O/C(O)=C/C#N < CC(CCCl)O/C(O)=C\C#N < CC(CCCl)OC(=O)C=C=N
0.0, 18.4, 19.9, 20.5

CO[C@@H]1C[C@H](F)CCO1 < COC[C@@H]1OCC[C@H]1F < CO/C=C/C(F)CCO < C=C[C@@H](F)[C@@H](O)COC < COC/C=C(\F)CCO
0.0, 10.6, 19.0, 19.4, 20.5

N/C(F)=N/C1CP1 < N=C(F)/N=C/CP < N=C=NC(F)CP
0.0, 2.0, 3.7

C/C(CC[SiH3])=N\CCCl < C/C(=N\CCCl)C(C)[SiH3] < C[C@@]1(NCCCl)C[C@H]1[SiH3] < CC(C)(C=[SiH2])NCCCl < C[C@@]1([NH2+]C[CH-]Cl)C[C@H]1[SiH3]
0.0, 0.7, 14.3, 27.3, 76.0

C/C(CC#N)=[O+]/B(O)O < C=C=N/C(C)=[O+]\B(O)O < CC(=O)[N+]#CCB(O)O < C=C(O)[N+]#CCB(O)O
0.0, 5.9, 10.4, 21.4

C=C1CN=CC(O)=C1C < C=C1CNC=C(O)C1=C < C=C1C[NH+]=CC([O-])=C1C < CC1=C2CNC(C2)C1=O
0.0, 8.8, 19.1, 44.0

CC(=O)NCC(=O)[SiH2]O < C/C(O)=N/CC(=O)[SiH2]O < CC1(O)NCC(=O)[SiH2]O1 < C[C@@]12NC[C@@](O)(O1)[SiH2]O2 < C=C(O)NCC(=O)[SiH2]O < CC1(O)NCC(O)=[SiH]O1
0.0, 15.1, 15.2, 20.1, 27.4, 49.6

CC(C)OC(=O)CC#N < CC(C)O/C(O)=C/C#N < CC(C)O/C(O)=C\C#N < CC(C)OC(=O)C=C=N
0.0, 16.9, 18.2, 19.9

C=Cc1cn[nH]n1 < C=Cc1c[nH]nn1 < C=Cc1cnn[nH]1 < C1=NNN2CC=C12
0.0, 3.9, 4.3, 64.0